Ring closure (ring of 4), calculated barrier and reaction energy (gas phase, electronic energies; closed-shell steps only)

(barrier, reaction energy; kcal/mol)
C/C=C(/C)C(=S)C=O | CC1=C(C=O)SC1C | 30.9 ± 0.6 | -1.9 ± 0.6
C=C(C=S)CCNC | CNCCC1=CSC1 | 33.7 ± 0.6 | 4.2 ± 0.6
CCCC/N=N\C(F)=C=C=O | CCCCN1N=C(F)C1=C=O | 36.6 ± 2.1 | -2.4 ± 0.8
C=C(/N=C/S)C(O)Br | O[C@@H](Br)C1=N[C@@H](S)C1 | 40.9 ± 0.6 | 10.0 ± 0.6
O=C=C(CO)/N=C\Br | O=C1C(CO)=NC1Br | 42.2 ± 0.6 | 1.4 ± 0.6
C=C(C)C(=C)[O-] | CC1=C([O-])CC1 | 42.8 ± 0.3 | 6.2 ± 0.2
C=NC1=COCC(N)(C=O)S1 | N[C@@]1(C=O)CO[C@H]2CN=C2S1 | 45.3 ± 0.8 | 11.6 ± 0.8
C=C=C/N=C\O | C=C1C=NC1O | 47.6 ± 0.4 | 1.2 ± 0.5
C#CC1(S)CCN1 | SC12[C-]=C[NH+]1CC2 | 56.3 ± 0.5 | 48.2 ± 0.5
C=C(CN)C(C)=N | CC1=C(CN)CN1 | 57.9 ± 0.5 | 20.7 ± 0.5